Calculated reaction path (gas phase, electronic energies; ±0.6 kcal/mol)

FCC1C=CCC1.[Br-] → BrCC1C=CCC1.[F-] (substitution at carbon)

17
reactant, positions in Å
C 0.8 -1.4 0.9
C -0.5 -0.9 0.8
C -0.5 0.5 0.1
C 1.0 0.9 0.1
C 1.8 -0.5 0.3
C -1.1 0.4 -1.3
F -0.3 -0.4 -2.1
H 1.0 -2.4 1.3
H -1.4 -1.4 1.1
H -1.1 1.2 0.7
H 1.2 1.5 1.0
H 1.3 1.4 -0.8
H 2.7 -0.3 0.9
H 2.2 -0.8 -0.7
H -1.1 1.4 -1.7
H -2.1 -0.0 -1.2
Br -4.0 0.8 0.8

17
transition state, 36 kcal/mol above the reactant
C 0.7 -1.4 0.9
C -0.5 -0.8 1.0
C -0.5 0.5 0.3
C 1.0 0.8 0.2
C 1.7 -0.5 0.2
C -1.4 0.5 -0.9
F 0.2 0.1 -2.3
H 0.9 -2.4 1.3
H -1.4 -1.2 1.5
H -1.0 1.3 1.0
H 1.3 1.4 1.0
H 1.2 1.4 -0.8
H 2.6 -0.5 0.7
H 1.8 -0.9 -0.8
H -1.4 1.4 -1.6
H -1.6 -0.5 -1.4
Br -3.5 0.8 -0.1

17
product, 29 kcal/mol relative to the reactant
C 0.5 -1.3 1.0
C -0.6 -0.6 1.2
C -0.5 0.7 0.5
C 1.0 0.8 0.1
C 1.5 -0.6 0.1
C -1.4 0.7 -0.8
F 0.3 -0.8 -2.5
H 0.7 -2.3 1.4
H -1.5 -1.0 1.8
H -0.9 1.5 1.1
H 1.5 1.4 0.9
H 1.1 1.3 -0.8
H 2.5 -0.7 0.4
H 1.4 -1.0 -0.9
H -1.4 1.7 -1.3
H -1.0 -0.1 -1.5
Br -3.3 0.3 -0.4

Bond lengths, start to saddle to product (Å; atoms in order): C6–F7 1.41, 2.10, 2.81; C6–Br17 3.59, 2.30, 1.98